Loss of methylamine, calculated (electronic energies, gas phase; products apart; closed-shell steps only)

barrier, reaction energy in eV
CCO[C@H](CF)[C@@H](S)CN | CCOC(C=S)CF.CN | 3.24 ± 0.03 | +1.19 ± 0.03
NCC/C(N)=N\CN | C=C(N)/N=C/N.CN | 3.35 ± 0.02 | +0.75 ± 0.02
C/C(N)=C(\N)CN | CC(N)=C=N.CN | 4.81 ± 0.02 | +1.52 ± 0.02
CCO[C@H](CF)[C@@H](S)CN | CCO/C(=C/S)CF.CN | 3.67 ± 0.09 | +1.04 ± 0.03
CCOC(CN)(CF)OC | CCO/C(=C\F)OC.CN | 4.74 ± 0.03 | +1.35 ± 0.03
CNC(C)(O)C(=O)OCO | CC(=O)C(=O)OCO.CN | 1.95 ± 0.03 | +0.73 ± 0.03
C=CC(N)(Cl)OC | C=CC(=O)Cl.CN | 3.07 ± 0.02 | +0.12 ± 0.02
CCO[C@H](CC)[C@H](O)NC | CCOC(C=O)CC.CN | 1.72 ± 0.03 | +0.71 ± 0.03